Easiest reactions found, calculated (gas phase, no zero-point energy; products apart; closed-shell steps only)

# C#CCCCC(Cl)C(N)=O
1. C#CCCCC(Cl)C(=N)O; barrier 2.15 ± 0.03 eV, ΔE = 0.53 ± 0.03 eV  ([1,3] hydrogen shift)
2. C#CCCCCCl.N=C=O; barrier 3.85 ± 0.03 eV, ΔE = 0.71 ± 0.03 eV  (loss of isocyanic acid)


# CC#C[C@H](Cl)CC[C@@H]1CO1
1. C=C=C=CCCC1CO1.Cl; barrier 2.48 ± 0.03 eV, ΔE = 1.19 ± 0.03 eV  (loss of hydrogen chloride)
2. CC#CC(Cl)CCC(C)=O; barrier 2.67 ± 0.09 eV, ΔE = -1.30 ± 0.03 eV
3. CC#CC(Cl)CCCC=O; barrier 2.68 ± 0.09 eV, ΔE = -0.94 ± 0.03 eV
4. CC#CC(Cl)C/C=C\CO; barrier 2.78 ± 0.03 eV, ΔE = -0.37 ± 0.03 eV


# SCCC(Cl)c1cccs1
1. Cl.SC/C=C/c1cccs1; barrier 1.98 ± 0.03 eV, ΔE = 0.65 ± 0.03 eV  (loss of hydrogen chloride)
2. Cl[C@H]1CCS[C@@]12CC=CS2; barrier 2.55 ± 0.09 eV, ΔE = 0.08 ± 0.03 eV
3. Cl[C@H]1CCS[C@]12CC=CS2; barrier 2.56 ± 0.03 eV, ΔE = 0.19 ± 0.03 eV
4. Cl[C@H]1CCS[C@H]2C=C[C@H]1S2; barrier 3.19 ± 0.03 eV, ΔE = 2.84 ± 0.03 eV
5. C=CC(Cl)c1cccs1.S; barrier 3.35 ± 0.03 eV, ΔE = 1.03 ± 0.03 eV  (loss of hydrogen sulfide)
6. SC[C@H]1[C@H](Cl)[C@@]12C=CCS2; barrier 3.78 ± 0.03 eV, ΔE = 1.38 ± 0.03 eV
7. SCC/C(Cl)=C1/C=CCS1; barrier 4.08 ± 0.03 eV, ΔE = 0.60 ± 0.03 eV  ([1,5] hydrogen shift)